Isomers, calculated energies in kJ/mol (gas phase, electronic energies; best shapes found; machine-learned potential)

C=C1C(=S)[C@@H](C)[C@H](C)[C@@H]1C < C=C1C(=S)[C@@H](C)CC[C@@H]1C < C=CC(C)C(=S)/C(C)=C/C < C=CC1(C)S/C1=C(\C)CC < C/C=C\CC(C)C(C)=C=S
0, 2 ± 3, 93 ± 3, 99 ± 3, 108 ± 3

CNC(=O)C(N)C(=O)OC < CN(C)C(=O)C(N)C(=O)O < CNC(=O)/C(N)=C(\O)OC
0, 2 ± 3, 39 ± 3

NC(C=O)C(=O)NCC(F)F < N/C(C=O)=C(/O)NCC(F)F < O=C(NCC(F)F)[C@@H]1N[C@H]1O
0, 28 ± 3, 83 ± 3

CN(C)CNC(=O)C(N)CO < CN1CN[C@@](O)([C@@H](N)CO)C1 < C[NH+](C)C/N=C(\[O-])C(N)CO < CN(C)C/N=C(/O)C(N)CO
0, 51 ± 3, 79 ± 3, 81 ± 3

CN1N=NCCP1C < CP1CCN(N=N)C1 < CP(C)CCN=[N+]=[N-] < CP1(C)=NN=NCC1 < CP(C)C/C=N\N=N
0, 6 ± 2, 9 ± 2, 23 ± 2, 51 ± 2

CC1=C(C=N)C(S)CC(=O)N1 < CC(=N)[C@@H]1C(=N)S[C@@H]1CC=O < CC(=N)/C(C=N)=C(\S)CC=O < C=COC(=N)/C(=C\S)C(C)=N ≈ CC(=N)C(=C=N)C(S)CC=O
0, 128 ± 3, 157 ± 3, 176 ± 3, 176 ± 3

C=C(C#N)[N-][NH2+]C < C/N=N/[C]CC=N < CN/N=C1/CC1=N < C/N=N/C1=C(N)C1 < C=C(C#[NH+])[N-]NC
0, 39 ± 2, 63 ± 2, 81 ± 2, 143 ± 9

N/C=C1\C(N)=CC=C1Cl < N=C1C=CC(Cl)=C1CN < NCC1=C(Cl)C=C=C1N < NCC1=C(N)C=C=C1Cl < NCC1=C=C(Cl)C=C1N
0, 44 ± 9, 267 ± 9, 271 ± 9, 273 ± 9

C/C=C1\CC(=O)SC(CC)C1 < C/C=C(/C=C\CC)CC(=O)S < C/C=C(/C=C\CC)CC(O)=S < C/C=C(\CC=O)CC(=S)CC < C/C=C(\C=C=O)CC(S)CC
0, 75 ± 3, 88 ± 3, 104 ± 3, 110 ± 3

CCP(C)NC(=O)C(N)O < CP(C)CNC(=O)C(N)O < CP(C)C/N=C(/O)C(N)O < CP(C)CN[C@@]1(O)N[C@H]1O < CP(C)C[NH2+][C@@]1([O-])N[C@H]1O
0, 44 ± 3, 128 ± 3, 221 ± 3, 311 ± 3